Easiest computed reactions found for OCC1CCC1, by partner (gas phase, no zero-point energy; reactants and products apart; closed-shell steps only)

| partner | products | barrier (kJ/mol) | reaction energy (kJ/mol) |
|---|---|---|---|
| phosphaethene | CPOCC1CCC1 | 107 ± 2 | -153 ± 2 |
| hydrogen bromide | BrCC1CCC1.O | 180 ± 2 | -43 ± 2 |
| pyridine | C1=CNC(OCC2CCC2)C=C1 | 187 ± 4 | 34 ± 4 |
| 1-methoxybutadiene | CO/C=C\C(C)OCC1CCC1 | 211 ± 2 | -63 ± 2 |
| hydrogen fluoride | CCCCC=O.F | 244 ± 2 | -70 ± 2 |
| hydrogen sulfide | CCC/C=C\O.S | 278 ± 2 | -36 ± 2 |
| trimethylamine | CNC.C[C@@H]1C[C@H](CO)C1 | 428 ± 9 | -25 ± 3 |